Calculated reaction path (electronic energies, gas phase; ±6 kJ/mol)

C=C(Cl)C(P)C(C)=C1CC1 → C=C(Cl)[C@@H]1P[C@]1(C)C1CC1

22
reactant, positions in Å
C -0.472 -1.375 -2.406
C -0.311 -1.544 -1.097
Cl 0.900 -2.670 -0.537
C -1.050 -0.872 0.021
P -2.553 0.048 -0.613
C -0.154 -0.015 0.890
C -0.463 -0.001 2.357
C 0.848 0.679 0.375
C 1.977 1.583 0.600
C 1.638 1.042 -0.799
H -1.214 -0.685 -2.781
H 0.127 -1.919 -3.118
H -1.464 -1.668 0.649
H -1.848 1.155 -1.139
H -2.827 0.704 0.609
H 0.187 0.694 2.882
H -1.500 0.287 2.541
H -0.323 -0.998 2.781
H 2.865 1.193 1.079
H 1.776 2.629 0.790
H 1.220 1.738 -1.513
H 2.300 0.297 -1.222

22
transition state, 215 kJ/mol above the reactant
C -0.628 -1.507 -2.409
C -0.431 -1.634 -1.102
Cl 0.767 -2.772 -0.530
C -1.106 -0.898 0.025
P -2.361 0.376 -0.654
C -0.122 -0.138 0.874
C -0.031 -0.369 2.335
C 0.344 0.987 0.185
C 1.451 1.937 0.458
C 1.432 1.169 -0.844
H -1.360 -0.802 -2.777
H -0.070 -2.098 -3.119
H -1.650 -1.630 0.628
H -0.727 1.328 -0.378
H -2.546 0.977 0.617
H 0.529 0.424 2.826
H -1.024 -0.438 2.786
H 0.471 -1.321 2.535
H 2.187 1.663 1.200
H 1.225 2.992 0.405
H 1.184 1.708 -1.747
H 2.123 0.349 -0.963

22
product, -57 kJ/mol relative to the reactant
C -1.273 -0.953 -2.649
C -0.729 -1.349 -1.502
Cl 0.646 -2.427 -1.530
C -1.150 -0.989 -0.131
P -2.217 0.513 0.136
C -0.455 0.114 0.625
C -0.154 -0.157 2.078
C 0.559 0.907 -0.150
C 1.511 1.852 0.525
C 2.023 0.571 -0.076
H -2.130 -0.296 -2.626
H -0.879 -1.275 -3.600
H -1.402 -1.851 0.477
H 0.217 1.224 -1.126
H -2.820 0.012 1.311
H -0.149 0.761 2.663
H -0.905 -0.821 2.501
H 0.820 -0.641 2.189
H 1.488 1.916 1.603
H 1.735 2.781 0.022
H 2.592 0.621 -0.993
H 2.329 -0.211 0.601

Bond lengths, start to saddle to product (Å; atoms in order): P5–H14 1.41, 1.91, 2.83; P5–C6 2.83, 2.76, 1.87; C8–H14 3.13, 1.26, 1.08